C1N[C@@H]1[C@H]1CO1 with 9 partners: lowest calculated barriers found (gas phase, electronic energies; reactants and products apart; closed-shell steps only)

| partner | products | barrier (eV) | reaction energy (eV) |
|---|---|---|---|
| methylenetrimethylphosphorane | CP(C)(C)(C)N1CC1C1CO1 | 0.62 ± 0.03 | -0.32 ± 0.03 |
| dimethylborane | CB(C)CNCC1CO1 | 1.67 ± 0.03 | -1.59 ± 0.03 |
| formic acid | O.O=CN1C[C@H]1[C@H]1CO1 | 1.78 ± 0.03 | 0.12 ± 0.03 |
| vinyl alcohol | O=CCC[C@@H](O)[C@@H]1CN1 | 2.01 ± 0.03 | -2.10 ± 0.03 |
| methyl azide | CN=[N+]=NC[C@H]([NH-])[C@H]1CO1 | 2.10 ± 0.03 | 1.79 ± 0.09 |
| ammonia | N[C@H](CO)[C@@H]1CN1 | 2.14 ± 0.02 | -1.24 ± 0.02 |
| 1,3-butadiene | C/C=C\C[C@H]1O[C@H]1[C@@H]1CN1 | 2.40 ± 0.03 | -1.05 ± 0.03 |
| 1-methoxybutadiene | C/C=C\[C@@H](OC)[C@H]1N[C@@H]1[C@H]1CO1 | 2.53 ± 0.04 | -0.90 ± 0.04 |
| ethanol | CCOC[C@H](N)[C@H]1CO1 | 2.62 ± 0.03 | -1.20 ± 0.03 |